Isomers by computed energy, kcal/mol (electronic energies, gas phase; best shapes found; from a machine-learned potential)

isomer,energy
FCN=C=CB1CCC1,0.0
C=CCBC=C=NCF,2.8 ± 0.6
FCN=C=CBC1CC1,4.4 ± 0.6
CCCB=C=C=NCF,8.5 ± 0.6
FCNC#CB1CCC1,8.9 ± 0.6

isomer,energy
C[C@H](O)[C@@H](Cl)CCN=S,0.0
C[C@@H]1ON(S)CC[C@@H]1Cl,8.5 ± 2.1
C=CC(Cl)CCN(O)S,27.5 ± 2.1

isomer,energy
CC(=O)CCC(=O)N=N,0.0
N=NC(=O)CCCC=O,9.1 ± 0.6
N=NC(=O)C/C=C/CO,20.7 ± 0.6
N=NC(=O)CCC1CO1,29.7 ± 0.6
N=[NH+]/C([O-])=C/CC1CO1,49.6 ± 2.1

isomer,energy
COC1(C=O)ONB(C)P1,0.0
CO/C(C=O)=P/B(C)NO,5.4 ± 0.7
CO[C@@]12ONB(C)P1[C@H]2O,9.1 ± 0.7
CO/C(C=O)=P\B(C)NO,10.6 ± 0.7
COC(=C=O)ONB(C)P,34.5 ± 0.7

isomer,energy
N#C/N=C(\Cl)C#CNO,0.0
N#CNC(Cl)=C=C=NO,1.9 ± 0.6
N#C[N-]C(Cl)=C=C[NH+]=O,24.6 ± 0.7

isomer,energy
C#C/C=C/C(F)=C\C(C)=O,0.0
C#CC=C=C(F)/C=C(/C)O,27.4 ± 0.7
CC1(O)C=C(F)C2=CC2=C1,30.7 ± 0.8